Computed reactions, easiest found (gas phase, electronic energies; relative to separate molecules; from a machine-learned potential, ±1 kJ/mol)

product, barrier, reaction energy (kJ/mol)

**C1=CC1.O=CO**
O=COC1CC1	106	-168  (addition)
O=C[C@H]1C[C@H]1O	194	-142
OCOC1C=C1	196	26  (addition)
OC(O)C1=CC1	298	-6  (addition)